Isomers, calculated energies in kJ/mol (gas phase, no zero-point energy; best shapes found; from a machine-learned potential)

isomer,energy
CC1(C)CCPCO1,0
C=[PH]1CCC(C)(C)O1,13 ± 2
C=PCCC(C)(C)O,44 ± 2
CC(C)=CCPCO,55 ± 2
C=C(C)CCPCO,70 ± 2
C=PCOC(C)(C)C,94 ± 2

isomer,energy
BrCC/C=C/c1ccccc1,0
BrC/C=C/Cc1ccccc1,9 ± 3
C=C1C=CC(/C=C/CBr)C=C1,124 ± 3
BrC[C@@H]1[C@H]2C=C[C@@]3(C=C2)C[C@@H]13,277 ± 3

isomer,energy
CCSCC1C=C(C)OC1,0
C/C=C1/OCC1CSCC,87 ± 3
CC#CC(CO)CSCC,104 ± 3

isomer,energy
C#C[C@@]1(N=C)N=N[C@H](O)O1,0
C#CC(N=C)(N=N)OC=O,40 ± 3
C#CC(O)(N=C)/N=N\C=O,76 ± 3

isomer,energy
CCCN(N)C(=O)CC,0
CCC1(O)CCCN1N,28 ± 3
CCC(=O)CCCNN,63 ± 3

isomer,energy
CCNCC(C)(O)F,0
CCOC(N)(F)CC,2 ± 2
CCOC(C)(F)CN,25 ± 2
CCOCC(C)(N)F,28 ± 2

isomer,energy
CC(C)(C)OC1=[O+]CC1,0
CC(C)CC(C#[O+])CO,28 ± 2
CC(C)=[O+]/C(C)=C/CO,57 ± 2
CC(C)(C)[O+]=C=CCO,133 ± 2
CC(C)(C)[OH+]C1=CCO1,206 ± 2

isomer,energy
C=C(C)/C=C/CBr,0
CC/C=C/C=C\Br,12 ± 2
C=C/C=C\CCBr,16 ± 2
C=CC/C=C/CBr,30 ± 2
BrC/C=C/C1CC1,52 ± 2
C=CC(Br)C1CC1,52 ± 2
Br[C@@H]1C[C@H]1C1CC1,88 ± 2

isomer,energy
C=C(CN)/C(N)=C/C,0
CC1CC(CN)=C1N,20 ± 2
C=C1CNC1(N)CC,44 ± 2
C[C@@H]1C(=N)[C@@]1(C)CN,77 ± 2

isomer,energy
BrCC1CCCO1,0
OCC/C=C/CBr,40 ± 2
BrCCC1CCO1,78 ± 2